Isomers by computed energy, kJ/mol (gas phase, electronic energies; best shapes found; from a machine-learned potential, ±3 kJ/mol)

CS(=O)c1cccc(CCl)c1 < [CH2-][S+](O)c1cccc(CCl)c1 < [CH2-][S+]1OC2CC=C(CCl)C=C21
0, 123, 260

---

C=C1OC(C)(O)NC1=O < CC(=O)C1ON1C(C)=O < C=C1O[C@@](C)(O)N2O[C@H]12 < C=C(OC(C)=O)C1NO1 < C=C(O)C1ON1C(C)=O
0, 262, 283, 291, 294